Isomers by computed energy, eV (gas phase, no zero-point energy; best shapes found; ±0.02 eV)

CC1=CC(C)C(=O)S1  0.00
CC1=CC(C)C(=S)O1  0.59
C=C=CC(C)C(=O)S  1.62
C=C=CC(C)C(O)=S  1.72
C=C1S[C@@]2(O)[C@@H](C)[C@@H]12  2.16
C#CCS/C(O)=C\C  2.55
C#C[C@H]1[C@@H](C)[C@@]1(O)S  2.75

CC(=O)CN(N)C(C)N  0.00
C=C(O)CN(N)C(C)N  0.32
C[C@H](N)N1C[C@](C)(O)N1  0.41

CC1=NN[SiH2]O1  0.00
C=C1NN[SiH2]O1  0.91
CC1=[NH+][N-][SiH2]O1  1.16
C=C=NN[SiH2]O  1.23
CC1=[NH+]N[SiH-]O1  1.55
CC1[N-][NH+]=[SiH]O1  1.98

NC1(CO)COC1=O  0.00
C=C(CO)C(=O)ON  1.32
NOC1=C(CO)CO1  3.21

C=CC1(C#N)C=C(N)CCO1  0.00
C=C[C@@]1(C#N)C[C@H](C=N)CO1  0.18
C=C[C@]1(C#N)OC[C@H]2[C@H](N)[C@H]21  0.58
C=CC(=C=N)[C@@H]1[C@@H](N)[C@@H]1C=O  1.31

CCC(CC=O)NC=O  0.00
CCC(N)CC(=O)C=O  0.63
CCC(N)/C=C(\O)C=O  0.65
CC[C@H]1C[C@](O)(C=O)N1  1.03